Computed reactant, transition state and product (gas phase, no zero-point energy; machine-learned potential, ±0.03 eV)

CC(=O)C1C=CC(=[NH2+])O1 → C/C(O)=C1/C=CC(=[NH2+])O1 ([1,3] hydrogen shift)

Start (Å)
C -0.29 -0.92 -1.38
C -1.52 -0.53 -1.02
C -1.46 -0.28 0.40
O -0.26 -0.48 0.88
C 0.61 -0.90 -0.20
N -2.41 0.12 1.19
H 0.06 -1.18 -2.37
H -2.41 -0.43 -1.63
H 1.00 -1.88 0.06
H -3.34 0.28 0.84
H -2.23 0.26 2.18
C 1.93 1.28 0.41
C 1.82 0.05 -0.43
O 2.58 -0.29 -1.29
H 2.77 1.87 0.07
H 1.01 1.87 0.34
H 2.06 1.01 1.46

Saddle point (Å), 2.17 eV above the start
C -0.47 -0.56 -1.32
C -1.74 -0.57 -0.83
C -1.61 -0.44 0.57
O -0.34 -0.33 0.93
C 0.44 -0.51 -0.22
N -2.52 -0.44 1.52
H -0.17 -0.63 -2.35
H -2.67 -0.68 -1.37
H 1.47 -1.48 -0.59
H -3.49 -0.55 1.30
H -2.25 -0.33 2.49
C 2.18 1.50 0.04
C 1.77 0.13 -0.32
O 2.52 -0.74 -0.80
H 3.23 1.65 -0.19
H 1.55 2.22 -0.48
H 2.01 1.63 1.11

Product (Å), -0.22 eV from the start
C -0.56 -0.85 -1.29
C -1.80 -0.94 -0.72
C -1.69 -0.26 0.52
O -0.47 0.22 0.71
C 0.29 -0.13 -0.42
N -2.59 -0.04 1.46
H -0.28 -1.27 -2.25
H -2.68 -1.41 -1.10
H 1.93 -0.52 -2.19
H -3.52 -0.39 1.35
H -2.34 0.46 2.30
C 2.27 1.04 0.59
C 1.59 0.26 -0.47
O 2.38 -0.02 -1.50
H 3.15 0.49 0.92
H 2.62 1.98 0.16
H 1.62 1.24 1.43

Bond lengths, start to saddle to product (Å; atoms in order): C5–H9 1.09, 1.46, 2.45; H9–O14 2.61, 1.30, 0.96